[1,3] hydrogen shift, calculated reaction energy (electronic energies, gas phase; closed-shell steps only)

reaction energy in kcal/mol
CN(CS)C(C)(C)O | C[NH+](C[S-])C(C)(C)O | +14.9 ± 0.6
C[C@H]1OCOC[Si@@H]1C(O)=S | C[C@H]1OCOC[Si@@H]1C(=O)S | +0.7 ± 0.7
COC(S)NC=S | COC(S)/N=C/S | +10.6 ± 0.5
CC(=S)C(S)C(=N)NS | CC(=S)C(S)/C(N)=N\S | -0.7 ± 0.6
CCC=C=C(P)CN(C)CC | CC/C=C/C(=P)CN(C)CC | -12.8 ± 0.8
C=C(NO)C(C)C | C/C(=N/O)C(C)C | -15.1 ± 0.5
CC(=O)C(C)(N)OC(N)=O | CC(=O)C(C)(N)OC(=N)O | +20.5 ± 0.7
CC1SN2CSC=C=C12 | CC1=C2C=CSCN2S1 | -38.3 ± 0.6
CS/C(CN)=C(/C)S | CSC(CN)C(C)=S | -0.2 ± 0.6
OCN=C=C=S | O/C=N/C=C=S | -27.6 ± 2.0
CN/N=C(\C)CC(=N)N | CNN/C(C)=C\C(=N)N | +3.2 ± 0.6
COC(C)C(=O)[SiH3] | COC(C)C(O)=[SiH2] | +24.7 ± 0.5
CC1(CBr)CC(O)=CC1=O | CC1(CBr)CC(=O)CC1=O | +0.2 ± 0.7
NCC1=NC(O)[SiH2]C1=O | N/C=C1/NC(O)[SiH2]C1=O | -4.0 ± 0.6
COC/N=C(\Cl)CCl | COCN/C(Cl)=C/Cl | +7.2 ± 0.6
NC(=O)C(O)C=O | NC(=O)/C(O)=C\O | +2.3 ± 0.5
N/C=C(/N)C1(N)CN1 | N=C(CN)C1(N)CN1 | -2.9 ± 0.6
C/C=N/CC(=N)P | C=CNCC(=N)P | +5.5 ± 0.5
CNCC(C)NC | CN[CH-]C(C)[NH2+]C | +64.1 ± 0.5
C=CC(O)(CS)NCC | C=[C-]C(O)(CS)[NH2+]CC | +57.8 ± 0.7
N/C=C(/N)C1(N)CN1 | N/C=C(/N)C1([NH3+])[CH-]N1 | +64.9 ± 0.6
CCC(CCl)(OC)C(C)=O | C=C(O)C(CC)(CCl)OC | +12.1 ± 0.7
C#C[C@H]1C(=O)S[C@H]1C | C#CC1=C(O)SC1C | +15.4 ± 0.6
C/C=C1\C(=O)C=CN1C | C=[N+]1CC=C([O-])/C1=C\C | +48.0 ± 0.7
O=C1CN=N1 | OC1=CN=N1 | +44.8 ± 0.6